Calculated barriers for different R in [R]C#C with formic acid ([2+2] cycloaddition) (gas phase, no zero-point energy; relative to separate molecules; closed-shell steps only; lowest routes found)

R = ethyl: C#CCC.O=CO → CCC1=COC1O

barrier, kcal/mol
C#CCC.O=CO → CCC1=COC1O: 61.7 ± 0.3
C#CC(F)F.O=CO → OC1OC=C1C(F)F: 49.5 ± 0.6
C#C.O=CO → OC1C=CO1: 56.5 ± 0.2
C#CC.O=CO → CC1=COC1O: 62.3 ± 0.2
C#CCl.O=CO → OC1OC=C1Cl: 47.2 ± 0.5
C#CC(C)(C)C.O=CO → CC(C)(C)C1=COC1O: 60.9 ± 0.4